Easiest reactions found, calculated (electronic energies, gas phase; products apart; from a machine-learned potential, ±0.6 kcal/mol)

Reactions of CC/N=C(/CC)N(C)[SiH3]
* CCN/C(CC)=[N+](/C)[SiH2-], energy change 21 kcal/mol, barrier 48 kcal/mol  ([1,4] hydrogen shift)
* C/C=N/C(CC)=N/C.[SiH4], energy change 34 kcal/mol, barrier 49 kcal/mol
* C.C/C=N/C(CC)=N/[SiH3], energy change 7 kcal/mol, barrier 74 kcal/mol  (loss of methane)
* C.C/C=N/C(CC)=N\[SiH3], energy change 7 kcal/mol, barrier 79 kcal/mol  (loss of methane)